Calculated barriers for different R in [R]C=CO with 1,3-butadiene (addition) (gas phase, no zero-point energy; relative to separate molecules; lowest routes found; machine-learned potential, ±0.4 kcal/mol)

R = ethyl: C=CC=C.CC/C=C/O → C=CCCC(C=O)CC

| R | barrier relative to R = H (kcal/mol) | reaction energy (kcal/mol) |
|---|---|---|
| ethyl | -1.0 | -28.7 |
| methyl | -0.9 | -28.6 |
| mercapto | -0.8 | -29.5 |
| H | 0.0 | -29.1 |
| propynyl | 0.9 | -26.1 |
| methoxycarbonyl | 1.0 | -23.2 |
(R = H: 29.8 kcal/mol)